Calculated reaction path (gas phase, no zero-point energy; ±1.4 kcal/mol)

ON=C=NC(Cl)N1CC1 → N#C/N=C(\Cl)N1CC1.O (loss of water)

15
reactant, positions in Å
O -1.595 3.240 -2.067
N -0.382 2.512 -2.186
C -0.204 1.705 -1.267
N 0.182 0.994 -0.353
C -0.125 -0.400 -0.194
Cl -0.455 -1.228 -1.748
N 0.990 -1.036 0.441
C 0.627 -2.177 1.277
C 0.972 -0.876 1.897
H -1.503 3.857 -2.803
H -1.053 -0.482 0.381
H 1.337 -2.988 1.273
H -0.415 -2.471 1.287
H 0.156 -0.301 2.315
H 1.937 -0.713 2.353

15
transition state, 44 kcal/mol above the reactant
O -2.410 0.704 -0.024
N -0.753 2.782 -2.106
C -0.004 2.028 -1.589
N 0.831 1.265 -0.963
C 0.324 -0.046 -0.653
Cl 0.109 -0.976 -2.161
N 1.228 -0.723 0.210
C 0.584 -1.738 1.046
C 0.982 -0.438 1.632
H -2.502 1.337 -0.758
H -0.698 0.062 -0.228
H 1.184 -2.617 1.219
H -0.473 -1.911 0.887
H 0.191 0.265 1.865
H 1.875 -0.360 2.230

15
product, -53 kcal/mol relative to the reactant
O -2.070 0.041 0.359
N -0.565 2.847 -2.395
C -0.023 2.149 -1.640
N 0.574 1.438 -0.680
C 0.707 0.173 -0.816
Cl 0.196 -0.702 -2.215
N 1.353 -0.591 0.102
C 0.685 -1.660 0.833
C 1.120 -0.412 1.523
H -2.735 -0.198 -0.290
H -2.027 0.998 0.307
H 1.265 -2.564 0.937
H -0.376 -1.767 0.657
H 0.353 0.299 1.794
H 2.012 -0.418 2.129

Bond lengths, start to saddle to product (Å; atoms in order): O1–N2 1.42, 3.38, 4.21; C5–H11 1.10, 1.11, 3.07; O1–H11 4.49, 1.84, 0.96